Computed barriers for different R in [R]C#N with phosphine (addition) (gas phase, no zero-point energy; relative to separate molecules; closed-shell steps only; lowest routes found; ±0.5 kcal/mol)

R = allyl: C=CCC#N.P → C=CCC(=N)P

| R | barrier (kcal/mol) | reaction energy (kcal/mol) |
|---|---|---|
| fluoro | 40 | -33 |
| methoxy | 46 | -26 |
| dimethylamino | 48 | -16 |
| trifluoromethyl | 49 | -17 |
| methylthio | 49 | -13 |
| difluoromethyl | 49 | -15 |
| amino | 50 | -16 |
| hydroxymethyl | 51 | -11 |
| cyclopropyl | 51 | -6 |
| methoxycarbonyl | 51 | -15 |
| trimethylsilyl | 52 | 7 |
| fluoromethyl | 52 | -10 |
| acetamido | 52 | -15 |
| tert-butyl | 52 | -3 |
| cyanomethyl | 52 | -11 |
| aminomethyl | 53 | -6 |
| 4-methoxyphenyl | 53 | -6 |
| 2-hydroxyethyl | 53 | -7 |
| allyl | 54 | -4 |
| methoxymethyl | 54 | -8 |
| methyl | 55 | -4 |
| H | 55 | -6 |